[1,3] hydrogen shift: 25 computed examples (electronic energies, gas phase; closed-shell steps only; from a machine-learned potential)

(barrier, reaction energy; kcal/mol)
C=CNC(=S)NC(F)(F)F>>C=C/N=C(/S)NC(F)(F)F  39.9 ± 0.7  16.5 ± 0.7
C#CCNC(N)=S>>C#CCNC(=N)S  40.2 ± 0.5  12.9 ± 0.5
CC(=O)NNC(=S)NCF>>CC(=O)NN/C(S)=N\CF  40.7 ± 0.7  15.8 ± 0.7
NC(=S)NB(O)O>>N=C(S)NB(O)O  41.2 ± 0.5  11.4 ± 0.5
CC(C)(C)NC(=S)NS>>CC(C)(C)/N=C(/S)NS  42.6 ± 0.6  19.6 ± 0.6
CC(=O)CNC(=S)NC(C)(C)C>>CC(=O)C/N=C(\[S-])[NH2+]C(C)(C)C  43.4 ± 0.8  22.2 ± 0.8
NC(=S)NBr>>[NH3+]/C([S-])=N/Br  45.0 ± 0.3  24.4 ± 0.4
C=CCNC(=S)NCCO>>C=CC[NH2+]/C([S-])=N/CCO  45.7 ± 0.7  23.9 ± 0.7
Cc1ccc(NC(=S)NC(F)F)cc1>>Cc1ccc(/N=C(\[S-])[NH2+]C(F)F)cc1  45.7 ± 1.0  29.3 ± 1.0
CNC(N)=S>>C[NH2+]C(=N)[S-]  46.6 ± 0.3  26.0 ± 0.3
FC(F)(F)NC(=S)NC1CO1>>FC(F)(F)/N=C(\[S-])[NH2+]C1CO1  46.8 ± 0.8  25.3 ± 0.8
CC(=O)CNC(=S)NC1CCC1>>CC(=O)C/N=C(\[S-])[NH2+]C1CCC1  47.3 ± 0.8  24.7 ± 0.9
C=CCNC(=S)NCCl>>C=CC/N=C(\[S-])[NH2+]CCl  47.9 ± 0.6  29.6 ± 0.7
CC(C)NC(=S)N[Si](C)(C)C>>CC(C)/N=C(\[S-])[NH2+][Si](C)(C)C  48.1 ± 0.8  28.1 ± 0.8
C=C(C)NC(=S)NCF>>C=C(C)[NH2+]/C([S-])=N/CF  48.7 ± 0.6  28.6 ± 0.6
FC(F)NC(=S)NCCl>>FC(F)[NH2+]/C([S-])=N/CCl  48.9 ± 0.6  33.0 ± 0.6
CC#CNC(=S)NCOC>>CC#C/N=C(\[S-])[NH2+]COC  49.5 ± 0.7  27.4 ± 0.7
NC(=S)Nc1ccc(F)cc1>>N=C([S-])[NH2+]c1ccc(F)cc1  49.7 ± 0.8  30.5 ± 0.8
CS(=O)(=O)NC(N)=S>>CS(=O)([O-])=NC([NH3+])=S  50.7 ± 0.6  24.7 ± 0.6
S=C=N/N=C1/OCCC1=S>>S=C=N/N=C1/OCC=C1S  60.9 ± 0.7  -3.9 ± 0.7
C=CNC(N)=S>>C/C=N/C(N)=S  67.5 ± 0.4  -0.7 ± 0.4
C/N=N/C(=C=O)C(C)(Cl)C=O>>C=NNC(=C=O)C(C)(Cl)C=O  70.4 ± 0.8  5.6 ± 0.8
C#CCC/C([O-])=C\C(=O)CCC>>C#CC/C=C(\[O-])CC(=O)CCC  70.9 ± 0.6  16.1 ± 0.5
CC(=N)/C(C)=C\O>>CC(=N)C(C)C=O  72.1 ± 0.5  4.7 ± 0.5
NC(=S)Nc1ccc(C(F)(F)F)cc1>>NC(=S)/N=C1\C=CC(C(F)(F)F)=CC1  85.1 ± 1.0  28.4 ± 1.0